Computed reactions, easiest found (gas phase, electronic energies; relative to separate molecules; products apart, ions in contact; closed-shell steps only; from a machine-learned potential)

Reactions of CC1=C(C)C(C)(O)CCS1
→ C=C.CC(=S)/C(C)=C(\C)O: ΔE = 1.74 ± 0.03 eV; Ea = 2.40 ± 0.03 eV  (retro-[4+2] cycloaddition)
→ C[C@H]1[C@@]2(C)CCS[C@]1(C)O2: ΔE = 0.40 ± 0.03 eV; Ea = 2.83 ± 0.04 eV
→ CC1=CCSC(C)=C1C.O: ΔE = 0.49 ± 0.03 eV; Ea = 2.84 ± 0.03 eV  (loss of water)
→ C[C@H]1SCC[C@]2(C)O[C@]12C: ΔE = 0.56 ± 0.03 eV; Ea = 3.08 ± 0.03 eV
→ C=C[C@](C)(O)[C@@H](C)C(C)=S: ΔE = 0.83 ± 0.03 eV; Ea = 3.47 ± 0.03 eV
→ C.CC1=C(C)C(=O)CCS1: ΔE = 0.14 ± 0.03 eV; Ea = 3.71 ± 0.03 eV  (loss of methane)
→ CCS/C(C)=C(/C)C(C)=O: ΔE = 0.45 ± 0.03 eV; Ea = 3.91 ± 0.03 eV

* * *

Reactions of O=[N+](OCO)OCCCO
→ C[CH+]CO.O=[N+]([O-])OCO: ΔE = 1.03 ± 0.03 eV; Ea = 1.51 ± 0.03 eV
→ O=[N+](COCCO)OCO: ΔE = -0.71 ± 0.03 eV; Ea = 2.34 ± 0.03 eV
→ O=NOCO.OCCC=[OH+]: ΔE = -1.25 ± 0.03 eV; Ea = 2.48 ± 0.03 eV

* * *

Reactions of C=CC(C)(S)C(=C)C#N
→ C=C(C#N)[C@]1(C)S[C@@H]1C: ΔE = -0.40 ± 0.03 eV; Ea = 2.53 ± 0.09 eV
→ C=C=C=NC/C=C(/C)S: ΔE = 1.80 ± 0.03 eV; Ea = 2.56 ± 0.03 eV  ([3,3] sigmatropic shift)
→ C=C=C=N.C=CC(C)=S: ΔE = 2.42 ± 0.03 eV; Ea = 2.72 ± 0.03 eV
→ C#CC#N.C/C=C(/C)S: ΔE = 1.53 ± 0.03 eV; Ea = 2.98 ± 0.03 eV
→ C[C@]1(S)[C@@H]2CC[C@@]21C#N: ΔE = 0.37 ± 0.03 eV; Ea = 3.10 ± 0.09 eV
→ C=C=C=N.C=CC(=C)S: ΔE = 2.64 ± 0.03 eV; Ea = 3.27 ± 0.03 eV
→ C=CC1(C)SCC1=C=N: ΔE = 1.01 ± 0.03 eV; Ea = 3.49 ± 0.03 eV
→ C=CC#N.C=CC(C)=S: ΔE = 0.70 ± 0.03 eV; Ea = 3.55 ± 0.03 eV

* * *

Reactions of C#CC1CCOC1=S
→ c1cc2c(s1)OCC2: ΔE = -1.30 ± 0.02 eV; Ea = 2.43 ± 0.02 eV
→ C#CC1=C(S)OCC1: ΔE = 0.26 ± 0.02 eV; Ea = 2.62 ± 0.02 eV  ([1,3] hydrogen shift)
→ C1=C2[C@H]3CCO[C@@]23S1: ΔE = 2.40 ± 0.02 eV; Ea = 2.66 ± 0.02 eV
→ C1=CSC2OCCC=12: ΔE = 1.51 ± 0.03 eV; Ea = 2.77 ± 0.02 eV
→ S=C1C=C=CCCO1: ΔE = 0.63 ± 0.02 eV; Ea = 3.05 ± 0.02 eV  ([1,3] shift of a group)
→ C#CC(C=S)CC=O: ΔE = 0.63 ± 0.02 eV; Ea = 3.54 ± 0.03 eV

* * *

Reactions of NN/C(O)=C1/OCNC1(O)S
→ NN/C(O)=C1/OCNC1=S.O: ΔE = -0.48 ± 0.03 eV; Ea = 1.54 ± 0.03 eV  (loss of water)
→ C=N.NNC(=O)/C(O)=C(/O)S: ΔE = -0.01 ± 0.03 eV; Ea = 1.67 ± 0.03 eV

* * *

Reactions of C/C=N/N=C/N
→ C/C=N/NC=N: ΔE = 0.20 ± 0.02 eV; Ea = 2.09 ± 0.02 eV  ([1,3] hydrogen shift)
→ C=CN/N=C/N: ΔE = 0.58 ± 0.02 eV; Ea = 3.03 ± 0.02 eV  ([1,3] hydrogen shift)

* * *

Reactions of CNC(C)(F)OC#CN(C)C
→ C/N=C(\C)F.CN(C)C=C=O: ΔE = -0.44 ± 0.03 eV; Ea = 0.92 ± 0.03 eV
→ C=[N+](C)/[C-]=C/OC(C)(F)NC: ΔE = 0.63 ± 0.03 eV; Ea = 2.26 ± 0.03 eV  ([1,4] hydrogen shift)
→ C.C/N=C(\F)OC#CN(C)C: ΔE = 0.93 ± 0.03 eV; Ea = 4.79 ± 0.03 eV  (loss of methane)

* * *

Reactions of CNCOC=S.OCC1C=NC1
→ CNCOCS[C@H]1N=C[C@@H]1CO: ΔE = -0.30 ± 0.04 eV; Ea = 1.55 ± 0.04 eV  (addition)
→ CNCO.S=COCC1C=NC1: ΔE = 0.08 ± 0.04 eV; Ea = 2.27 ± 0.04 eV
→ CN(/C=N\CCCO)COC=S: ΔE = -1.23 ± 0.04 eV; Ea = 3.11 ± 0.04 eV